Easiest reactions found, calculated (gas phase, no zero-point energy; from a machine-learned potential, ±2 kJ/mol)

reaction, barrier, reaction energy (kJ/mol)
CS[C@@]1(N=O)[C@@H]2O[C@@H]21>>CS/C(=C\C=O)N=O  74  -241
CS[C@@]1(N=O)[C@@H]2O[C@@H]21>>C[N+](=O)[C@]1([S-])[C@@H]2O[C@@H]21  227  55